Computed activation energies (gas phase, electronic energies; relative to separate molecules; ±4 kJ/mol)

From C=C1SSC23OP12=C3F.O=C(S)Br

| product | barrier (kJ/mol) |
|---|---|
| C=C1SS[C@]2(OC(=S)Br)OP1[C@@H]2F | 38 |
| C=c1ss/c(=C(\F)C(=O)S)op1Br | 88 |
| O=C(S)CC1(Br)SSC23OP12=C3F | 134 |
| FC1=P23OC12SSC3COC(=S)Br | 149 |